Computed reactions, easiest found (electronic energies, gas phase; relative to separate molecules; machine-learned potential)

**C=C/C=C\C1CC1.C=CC=C**

| product | barrier (kcal/mol) | reaction energy (kcal/mol) |
|---|---|---|
| C1=CCC(/C=C\C2CC2)CC1 | 20.7 ± 0.5 | -39.9 ± 0.4 |
| C=CC(C)CC=C=CC1CC1 | 46.9 ± 0.5 | -9.3 ± 0.5 |
| C=C/C=C\[C@@H]1CCC[C@H]1C=C | 48.8 ± 2.0 | -43.7 ± 0.5 |